Computed reactions and their energies (gas phase, no zero-point energy; reactants and products apart; ±1 kcal/mol)

C/C=N\NCF.C[c:1]1oc(=O)sc1[OH:2]>>C/C=N\NCF.C[CH:1]1OC(=O)SC1=[O:2]
broken O2-H3; formed C1-H3
reaction energy -16.3 kcal/mol